Calculated reactions, lowest barriers found (electronic energies, gas phase; products apart; closed-shell steps only; ±0.6 kcal/mol)

reaction, barrier, reaction energy (kcal/mol)
O=S(=O)(O)CO>>O.O=S1(=O)CO1,65.1,41.8
O=S(=O)(O)CO>>O=S(O)(O)=CO,71.5,57.4
O=S(=O)(O)CO>>CO.O=S(=O)=O,72.5,27.6
O=S(=O)(O)CO>>O.O=S(=O)=CO,76.4,46.0
CS(=O)(=O)CS(=O)(=O)O>>CS(=O)(=O)C=S(=O)(O)O,60.7,37.8
CS(=O)(=O)CS(=O)(=O)O>>CS(=O)(O)=CS(=O)(=O)O,61.5,36.3
CS(=O)(=O)CS(=O)(=O)O>>C=S(=O)(O)CS(=O)(=O)O,66.6,43.9
CS(=O)(=O)CS(=O)(=O)O>>CS(=O)O.O=S1(=O)CO1,81.4,59.3
CS(=O)(=O)CS(=O)(=O)O>>COS(=O)(=O)CS(=O)O,83.3,19.3